Calculated reaction energies (gas phase, no zero-point energy; products apart; closed-shell steps only)

Reactant: CC1(N)N=CN(O)N2SN21
Product: C/C(N)=N\C=N\O.N1=NS1
Reaction energy: -1.02 ± 0.03 eV

Reactant: CC1(N)N=CN(O)N2SN21
Product: C/C(N)=N\C=N/O.N1=NS1
Reaction energy: -1.09 ± 0.03 eV

Reactant: CC1(N)N=CN(O)N2SN21
Product: CC(N)(/N=C\N=O)N1NS1
Reaction energy: 0.35 ± 0.09 eV

Reactant: CCC(C)(NC)OCBr
Product: CCC(C)=O.CNCBr
Reaction energy: -0.04 ± 0.03 eV

Reactant: CCC(C)(NC)OCBr
Product: C/N=C(\C)OCBr.CC
Reaction energy: 0.48 ± 0.03 eV

Reactant: C#C[C@@]1([C@H](F)Br)CCO1
Product: C#C[C@@]1(Br)CCO[C@@H]1F
Reaction energy: -1.04 ± 0.03 eV

Reactant: C#C[C@@]1([C@H](F)Br)CCO1
Product: C#CC(=O)C(F)Br.C=C
Reaction energy: 0.48 ± 0.03 eV

Reactant: C#C[C@@]1([C@H](F)Br)CCO1
Product: C#C[C@]1(Br)OCC[C@@H]1F
Reaction energy: -0.84 ± 0.03 eV

Reactant: C#C[C@@]1([C@H](F)Br)CCO1
Product: C#C/C(=C\CO)C(F)Br
Reaction energy: -0.43 ± 0.03 eV